Computed activation energies (gas phase, electronic energies; closed-shell steps only; machine-learned potential)

**C=N[C@@H]1C(=S)CSC[C@@H]1C**
→ C[C@H]1CSC[C@H]2SCN=C12: barrier 45.8 ± 0.7 kcal/mol
→ C=CCSC/C(S)=C/N=C: barrier 50.4 ± 0.7 kcal/mol
→ C=N[C@H](C(=C)S)[C@@H](C)C=S: barrier 55.1 ± 0.7 kcal/mol
→ C=CCSCC(=S)/C=N/C: barrier 56.7 ± 0.7 kcal/mol

**COC1(C(=O)C=N)CN1C**
→ C=NC/C(OC)=C(\O)C=N: barrier 33.9 ± 0.7 kcal/mol
→ CO[C@@]1([C@]2(O)C=N2)CN1C: barrier 56.4 ± 2.1 kcal/mol
→ C=O.CN1C/C1=C(\O)C=N: barrier 64.5 ± 0.7 kcal/mol  (loss of formaldehyde)
→ [CH]N(C)/C(OC)=C(\O)C=N: barrier 65.2 ± 0.7 kcal/mol

**CN(CC#CON)C(C)(C)O**
→ CC(C)=O.CNCC#CON: barrier 38.8 ± 0.8 kcal/mol  (loss of acetone)
→ CN1CC=C(ON)OC1(C)C: barrier 67.7 ± 0.9 kcal/mol
→ C.CC(=O)N(C)CC#CON: barrier 72.5 ± 0.8 kcal/mol  (loss of methane)

**CC1(CF)CPCNO1**
→ C=N.CC1(CF)CPO1: barrier 57.9 ± 0.7 kcal/mol
→ C=NPCC(C)(O)CF: barrier 60.0 ± 2.1 kcal/mol
→ C=C(CF)CPCNO: barrier 65.4 ± 0.7 kcal/mol
→ C[C@@]1(CF)CP[C@H](N)O1: barrier 76.1 ± 0.6 kcal/mol

**C=C(OC)C(C)(C)C(=N)F**
→ C=C(OC)C(C)(C)C#N.F: barrier 49.4 ± 0.7 kcal/mol  (loss of hydrogen fluoride)
→ C#COC.CC(C)=C(N)F: barrier 80.3 ± 0.7 kcal/mol
→ C#CC(C)(C)C(=N)F.CO: barrier 81.7 ± 0.7 kcal/mol  (loss of methanol)
→ COC1CN=C(F)C1(C)C: barrier 102.7 ± 0.8 kcal/mol

**C[C@@H]1[BH2-][NH2+]C[C@]1(O)Br**
→ BNCC(O)(Br)CC: barrier 61.5 ± 0.6 kcal/mol
→ C[C@@H]1BNC[C@]1(O)Br.[H][H]: barrier 61.6 ± 0.6 kcal/mol  (loss of hydrogen)
→ BNCC(=O)CC.Br: barrier 68.6 ± 0.6 kcal/mol  (loss of hydrogen bromide)
→ CC1=C(Br)C[NH2+][BH2-]1.O: barrier 77.9 ± 0.6 kcal/mol  (loss of water)
→ C[C@H](BN)[C@@](C)(O)Br: barrier 86.0 ± 0.6 kcal/mol
→ C[NH2+][BH2-]C(C)C(=O)Br: barrier 87.1 ± 0.6 kcal/mol
→ C/C=C(\Br)C1[BH2-][NH2+]1.O: barrier 95.8 ± 0.6 kcal/mol  (loss of water)